Lowest calculated barriers found (gas phase, electronic energies; relative to the pair in contact; products in contact; machine-learned potential)

reaction, barrier, reaction energy (kcal/mol)
CC(Cl)CO.[Br-]>>CC(Br)CO.[Cl-]  26 ± 1  +13 ± 1
CC(Cl)CO.[Br-]>>Br.C/C=C/O.[Cl-]  38 ± 1  +19 ± 1
CC(Cl)CO.[Br-]>>Br.C/C=C\O.[Cl-]  41 ± 1  +19 ± 1
CC(Cl)CO.[Br-]>>Br.C=CCO.[Cl-]  43 ± 1  +41 ± 1
ClCCc1ccncc1.[Cl-]>>C=Cc1ccncc1.Cl.[Cl-]  29 ± 1  +3 ± 1
ClCCc1ccncc1.[Cl-]>>C=C1C=C[N-]C=C1.ClCCl  93 ± 2  +57 ± 1
ClCCc1ccncc1.[Cl-]>>C=CCl.[Cl-].c1ccncc1  100 ± 1  +27 ± 1